Computed reactions, easiest found (electronic energies, gas phase; products apart, ions in contact; machine-learned potential)

**COC(C)([O-])C(F)F**
→ COC(C)(O)[C-](F)F: barrier 44.8 ± 0.6 kcal/mol, ΔE 33.4 ± 0.6 kcal/mol
→ CC(=O)C(F)F.[CH2-]O: barrier 76.6 ± 0.6 kcal/mol, ΔE 56.0 ± 0.6 kcal/mol
**C=C(C)C1=NCCCS1**
→ C=C.C=NC(=S)C(=C)C: barrier 54.9 ± 0.7 kcal/mol, ΔE 43.9 ± 0.6 kcal/mol
→ CC(C)=C=NCCC=S: barrier 66.8 ± 0.7 kcal/mol, ΔE 32.4 ± 0.6 kcal/mol
→ C=C(C)/C=N/CCC=S: barrier 78.4 ± 2.1 kcal/mol, ΔE 22.1 ± 0.6 kcal/mol
→ CC(C)=C1SCC2CN12: barrier 90.3 ± 0.6 kcal/mol, ΔE 17.8 ± 0.6 kcal/mol
**CCC[C@](O)(OC)[C@H](C)Cl**
→ CCCC(=O)C(C)Cl.CO: barrier 48.4 ± 0.7 kcal/mol, ΔE 12.6 ± 0.7 kcal/mol
→ CCCC(=O)OC.CCCl: barrier 81.5 ± 0.7 kcal/mol, ΔE -1.5 ± 0.7 kcal/mol
→ CCC.COC(=O)C(C)Cl: barrier 85.3 ± 0.7 kcal/mol, ΔE 1.3 ± 0.7 kcal/mol
**C=C(O)[C@H]1O[SiH2]SC[C@@H]1C**
→ C=C1O[Si@@H]2O[C@H]1[C@@H](C)CS2.[H][H]: barrier 46.4 ± 0.7 kcal/mol, ΔE -10.9 ± 0.7 kcal/mol
→ C[C@@H](CS[SiH2]O)[C@H]1CC1=O: barrier 50.4 ± 0.7 kcal/mol, ΔE 16.4 ± 0.7 kcal/mol
→ C=CCS[SiH2]O/C=C(/C)O: barrier 58.2 ± 0.7 kcal/mol, ΔE 16.0 ± 0.7 kcal/mol
→ CC(=O)[C@H]1O[SiH2]SC[C@@H]1C: barrier 59.6 ± 0.7 kcal/mol, ΔE -11.8 ± 0.7 kcal/mol
→ C=C(O)/C=C(\C)CS[SiH2]O: barrier 67.7 ± 0.7 kcal/mol, ΔE 2.4 ± 0.7 kcal/mol
→ C=C(C)C(O[SiH2]S)C(=C)O: barrier 73.4 ± 0.7 kcal/mol, ΔE 13.2 ± 0.7 kcal/mol
→ C#C[C@H]1O[SiH2]SC[C@@H]1C.O: barrier 80.7 ± 0.7 kcal/mol, ΔE 31.2 ± 0.7 kcal/mol